Calculated reactions and barriers (gas phase, no zero-point energy; reactants and products apart; closed-shell steps only; from a machine-learned potential)

C[Si]1(N=O)[CH2:2][O:3]1.O=CC1C=C1[OH:1] → C[Si@@](N=O)([CH2:2][O:1]C1=C[C@@H]1C=O)[OH:3] (two become one): broken O1–H4, C2–O3; formed O1–C2, H4–O3; barrier 30.5 ± 2.2 kcal/mol   ΔE = -47.1 ± 2.2 kcal/mol

C[Si]1(N=O)[CH2:4][O:5]1.O=C[CH:1]1C=[C:2]1[OH:3] → C[Si@@](N=O)([CH2:4][C@@H:1](C=O)C=[C:2]=[O:3])[OH:5] (two become one): broken C1–C2, O3–H6, C4–O5; formed C1–C4, H6–O5; barrier 32.6 ± 2.3 kcal/mol   ΔE = -98.1 ± 2.2 kcal/mol

CC=[C:1]=C=[CH:2][CH:3](C)[OH:4] → C/C=[CH:1]/C#[CH:2].C[CH:3]=[O:4] (loss of acetaldehyde): broken C2–C3, O4–H5; formed C1–H5; barrier 41.6 ± 0.3 kcal/mol   ΔE = 6.9 ± 0.3 kcal/mol

CC=[C:1]=C=[CH:2][CH:3](O)[CH3:4] → C/C=[CH:1]/C#[CH:2].O[CH:3]=[CH2:4] (fragmentation): broken C2–C3, C4–H5; formed C1–H5; barrier 56.5 ± 0.3 kcal/mol   ΔE = 16.2 ± 0.3 kcal/mol

CC(O)[CH:2]=C=C=C[CH3:1] → CC(O)[CH2:2]C#CC=[CH2:1] ([1,5] hydrogen shift): broken C1–H3; formed C2–H3; barrier 65.4 ± 0.3 kcal/mol   ΔE = -9.5 ± 0.3 kcal/mol

CC([CH:2]=C=C=[CH:1]C)[OH:3] → C[C@@H]1[C@@H:2](C#C[CH2:1]C)[O:3]1 (rearrangement): broken O3–H4; formed C1–H4, C2–O3; barrier 67.5 ± 0.3 kcal/mol   ΔE = 4.0 ± 0.3 kcal/mol

CC=C=C=[CH:1][CH:2](C)[OH:3] → CC=C=C=[CH2:1].C[CH:2]=[O:3] (loss of acetaldehyde): broken C1–C2, O3–H4; formed C1–H4; barrier 83.0 ± 0.3 kcal/mol   ΔE = 15.6 ± 0.3 kcal/mol

N[O:1][CH2:2][CH2:3]CCC=S → N[OH:1].S=CCC[CH:3]=[CH2:2] (fragmentation): broken O1–C2, C3–H4; formed O1–H4; barrier 70.0 ± 0.6 kcal/mol   ΔE = 17.5 ± 0.6 kcal/mol

S=[CH:3][CH2:2]CCCO[NH2:1] → S=[CH:3][NH:1]OCCC[CH3:2] (rearrangement): broken N1–H4, C2–C3; formed N1–C3, C2–H4; barrier 89.7 ± 0.6 kcal/mol   ΔE = -8.6 ± 0.6 kcal/mol